Computed reactant, transition state and product (gas phase, no zero-point energy; ±0.6 kcal/mol)

C=CC[C@H](O)S[C@@H](C)F → C=CCC=O.CC(F)S

Start (Å)
C 1.544 -1.472 -1.692
C 0.302 -1.894 -1.930
C -0.912 -1.662 -1.084
C -0.727 -0.832 0.170
O -1.846 -1.074 0.985
S -0.558 0.930 -0.266
C 0.106 1.511 1.290
C 0.430 2.980 1.228
F -0.826 1.302 2.323
H 2.347 -1.720 -2.370
H 1.797 -0.866 -0.834
H 0.123 -2.484 -2.822
H -1.305 -2.626 -0.753
H -1.706 -1.214 -1.688
H 0.195 -1.114 0.689
H -1.831 -0.438 1.707
H 0.973 0.908 1.561
H 0.802 3.309 2.196
H -0.463 3.550 0.980
H 1.190 3.163 0.473

Saddle point (Å), 47.7 kcal/mol above the start
C 1.252 -1.655 -1.592
C 0.211 -2.485 -1.564
C -1.139 -2.173 -0.977
C -1.172 -0.985 -0.099
O -2.260 -0.344 0.044
S -0.397 1.640 -0.385
C 0.660 1.770 1.055
C 0.614 3.121 1.722
F 0.288 0.798 2.022
H 2.183 -1.970 -2.041
H 1.199 -0.648 -1.198
H 0.299 -3.471 -2.001
H -1.450 -3.012 -0.338
H -1.907 -2.075 -1.744
H -0.332 -0.744 0.541
H -1.906 0.619 0.303
H 1.681 1.506 0.776
H 1.242 3.124 2.613
H -0.410 3.366 1.998
H 0.976 3.876 1.027

Product (Å), 9.7 kcal/mol from the start
C 0.794 -1.962 -1.415
C -0.253 -2.699 -1.043
C -1.432 -2.186 -0.261
C -1.150 -0.866 0.392
O -1.770 0.149 0.164
S 0.575 2.359 -1.252
C 1.246 2.167 0.404
C 0.317 2.610 1.503
F 1.594 0.834 0.638
H 1.599 -2.402 -1.986
H 0.885 -0.912 -1.169
H -0.292 -3.745 -1.322
H -1.670 -2.901 0.533
H -2.313 -2.089 -0.894
H -0.312 -0.854 1.108
H -0.637 1.871 -0.954
H 2.179 2.728 0.406
H 0.794 2.452 2.468
H -0.609 2.037 1.460
H 0.086 3.666 1.387

Changing bonds at start, saddle and product (Å; atoms numbered as listed): C4–S6 1.82, 2.75, 4.01; O5–H16 0.96, 1.06, 2.35; S6–H16 2.72, 1.95, 1.34


C=NN1CC(SC)CC1=O → C#N.CSC1CN=C(O)C1 (loss of hydrogen cyanide)

Start (Å)
C -2.791 -1.536 -1.690
N -2.302 -0.589 -0.980
N -0.969 -0.608 -0.656
C -0.482 0.525 0.118
C 0.921 0.067 0.521
S 2.099 1.392 0.810
C 1.334 2.155 2.251
C 1.346 -0.810 -0.654
C 0.042 -1.382 -1.179
O -0.084 -2.326 -1.929
H -2.220 -2.370 -2.070
H -3.847 -1.444 -1.899
H -0.438 1.427 -0.497
H -1.141 0.700 0.963
H 0.851 -0.545 1.422
H 0.351 2.556 2.011
H 1.256 1.442 3.069
H 1.981 2.974 2.555
H 1.789 -0.210 -1.453
H 2.042 -1.602 -0.394

Saddle point (Å), 50.1 kcal/mol above the start
C -2.406 -1.033 -2.446
N -2.438 -0.251 -1.513
N -1.194 -0.872 -0.178
C -0.639 0.278 0.535
C 0.862 -0.043 0.671
S 1.953 1.385 0.737
C 1.367 2.125 2.271
C 1.143 -0.897 -0.565
C -0.223 -1.473 -0.831
O -0.465 -2.385 -1.695
H -1.461 -1.987 -2.231
H -2.993 -0.897 -3.345
H -0.790 1.184 -0.055
H -1.135 0.399 1.495
H 1.022 -0.643 1.569
H 0.340 2.469 2.177
H 1.451 1.418 3.093
H 2.007 2.980 2.475
H 1.432 -0.282 -1.424
H 1.902 -1.661 -0.421

Product (Å), -3.2 kcal/mol from the start
C -2.096 2.459 -2.082
N -2.047 3.427 -1.456
N -1.283 -1.520 -0.117
C -0.701 -0.433 0.676
C 0.833 -0.550 0.528
S 1.716 1.018 0.441
C 1.216 1.712 2.028
C 0.997 -1.351 -0.766
C -0.362 -1.977 -0.862
O -0.525 -2.980 -1.738
H -1.444 -3.263 -1.688
H -2.143 1.566 -2.663
H -1.034 0.530 0.281
H -1.016 -0.490 1.717
H 1.261 -1.128 1.350
H 0.150 1.928 2.046
H 1.482 1.032 2.835
H 1.769 2.640 2.151
H 1.174 -0.715 -1.637
H 1.791 -2.092 -0.726

Changing bonds at start, saddle and product (Å; atoms numbered as listed): C1–H11 1.08, 1.36, 5.77; N2–N3 1.37, 1.93, 5.18; O10–H11 2.14, 1.20, 0.96


CC#CC[C]OC → CC#C/C=C\OC ([1,2] hydrogen shift)

Start (Å)
C -1.883 0.765 0.850
O -1.710 -0.250 1.639
C -0.414 -0.714 2.116
C -0.579 1.464 0.440
C 0.054 0.689 -0.626
C 0.507 0.009 -1.514
C 1.059 -0.784 -2.608
H -0.622 -1.643 2.633
H 0.003 0.012 2.807
H 0.254 -0.879 1.278
H 0.109 1.594 1.280
H -0.846 2.450 0.064
H 0.939 -1.848 -2.415
H 2.120 -0.578 -2.737
H 0.550 -0.548 -3.541

Saddle point (Å), 22.7 kcal/mol above the start
C -1.901 1.037 1.228
O -1.820 -0.140 1.847
C -1.040 -1.230 1.330
C -1.011 1.405 0.184
C 0.041 0.722 -0.526
C 0.963 0.236 -1.140
C 2.062 -0.386 -1.867
H -1.337 -2.097 1.912
H 0.023 -1.041 1.461
H -1.257 -1.395 0.278
H -0.936 1.926 1.392
H -1.299 2.353 -0.257
H 2.141 -1.444 -1.620
H 3.005 0.094 -1.616
H 1.910 -0.296 -2.941

Product (Å), -51.5 kcal/mol from the start
C -1.511 1.133 1.284
O -1.593 -0.024 1.961
C -0.861 -1.142 1.476
C -0.799 1.482 0.197
C 0.122 0.724 -0.581
C 0.932 0.170 -1.289
C 1.909 -0.531 -2.115
H -1.088 -1.954 2.159
H 0.207 -0.938 1.477
H -1.178 -1.401 0.468
H -2.147 1.874 1.745
H -0.951 2.506 -0.117
H 1.926 -1.593 -1.873
H 2.908 -0.132 -1.955
H 1.669 -0.431 -3.172

Changing bonds at start, saddle and product (Å; atoms numbered as listed): C4–H11 1.09, 1.32, 2.09; C1–H11 2.20, 1.32, 1.08